Computed barriers and reaction energies (electronic energies, gas phase; reactants and products apart; from a machine-learned potential, ±0.6 kcal/mol)

CCO.O=[C:3]([CH2:2]C=[NH:1])[OH:4]>>C([NH2:1])=[CH2:2].CCO.O=[C:3]=[O:4]
broken C2-C3, O4-H5; formed N1-H5
barrier 40.1 kcal/mol, energy change -2.8 kcal/mol

CC[OH:3].O=C(O)C[CH:1]=[NH:2]>>CC[O:3][CH:1](CC(=O)O)[NH2:2]
broken O3-H4; formed C1-O3, N2-H4
barrier 42.4 kcal/mol, energy change -17.3 kcal/mol

CC[OH:3].N=CC[C:1](=O)[OH:2]>>CC[O:3][C:1](=O)CC=N.[OH2:2]
broken C1-O2, O3-H4; formed C1-O3, O2-H4
barrier 42.5 kcal/mol, energy change -3.4 kcal/mol

N=CC[C:1](O)=[O:2].OC[CH3:3]>>N=CC[C:1](O)([OH:2])[CH2:3]CO
broken C3-H4; formed C1-C3, O2-H4
barrier 84.4 kcal/mol, energy change 0.5 kcal/mol